Addition, calculated (gas phase, electronic energies; relative to separate molecules; closed-shell steps only; ±0.7 kcal/mol)

reaction energy, barrier in kcal/mol
CC=C1OCO1.O=C(F)C#CCl | C=CC1(/C(=C/Cl)C(=O)F)OCO1 | -43 | 27
Br.CP(C)c1ccccc1 | CP(C)C1=CC=CC(Br)C1 | 10 | 41
Cl.OCCc1ccccc1 | OCCC1=CC=CCC1Cl | 14 | 41
Br.C#Cc1ccccc1 | C#CC1=CC=CC(Br)C1 | 11 | 43
Br.C#Cc1ccccc1 | C#C[C@@H]1C=C[C@@H](Br)C=C1 | 18 | 43
Br.FC(F)c1ccccc1 | FC(F)[C@H]1C=CC=C[C@@H]1Br | 12 | 44
C=CO.Clc1ccccc1 | O=CCC1C=CC=C(Cl)C1 | 1 | 45
Br.C#Cc1ccccc1 | C#CC1(Br)C=CC=CC1 | 18 | 45
C=P.[SiH3]c1ccccc1 | C=PC1([SiH3])C=CCC=C1 | 7 | 46
O=C(O)c1ccccc1.[SiH4] | O=C(O)C1([SiH3])C=CCC=C1 | 7 | 49
O=C(O)c1ccccc1.[SiH4] | O=C(O)C1=CCC=CC1[SiH3] | 4 | 50
CS(=O)(=O)c1ccccc1.NO | CS(=O)(O)=C1C=CC=CC1ON | 53 | 54
CBC.CCc1ccccc1 | CBCC1C=CCC(CC)=C1 | 13 | 63
C=CO.Sc1ccccc1 | C=C(O)C1(S)C=CCC=C1 | 8 | 64
O.O=Cc1ccccc1 | O=CC1=CC=CCC1O | 19 | 70